CC(=O)OCCC(=O)O with 8 partners: lowest calculated barriers found (gas phase, electronic energies; reactants and products apart; closed-shell steps only; from a machine-learned potential, ±0.8 kcal/mol)

hydrogen cyanide: CC(=O)OCCC(=O)OC=N, barrier 23 kcal/mol, ΔE -2 kcal/mol
hydrogen bromide: CC(=O)Br.O=C(O)CCO, barrier 26 kcal/mol, ΔE 9 kcal/mol
imidazole: CC(=O)OCCC(=O)OC1CN=CN1, barrier 37 kcal/mol, ΔE 1 kcal/mol
methanethiol: CSC(C)(O)OCCC(=O)O, barrier 40 kcal/mol, ΔE 2 kcal/mol
1,3-butadiene: CC(=O)OCCC1(O)CC=CCO1, barrier 41 kcal/mol, ΔE -10 kcal/mol
ethanol: CCOC(=O)CCOC(C)=O.O, barrier 42 kcal/mol, ΔE -4 kcal/mol
hydrazine: CC(=O)OCCC(=O)NN.O, barrier 42 kcal/mol, ΔE -7 kcal/mol
cyclopentadiene: CC(=O)OC[C@@H](C(=O)O)[C@H]1C=CCC1, barrier 51 kcal/mol, ΔE -19 kcal/mol